Easiest reactions found, calculated (electronic energies, gas phase; reactants and products apart; from a machine-learned potential)

# C/C(O)=C(\O)C(C)(N)N

| product | barrier (kcal/mol) | reaction energy (kcal/mol) |
|---|---|---|
| CC(=O)/C(O)=C(\C)N.N | 27.3 ± 0.6 | -1.0 ± 0.6 |
| CC(=[NH2+])/C([O-])=C(/C)O.N | 37.3 ± 0.6 | +26.4 ± 0.6 |
| C.CC(=O)C(O)=C(N)N | 58.5 ± 0.6 | -1.6 ± 0.6 |
| CC(=O)C(O)C(C)(N)N | 64.6 ± 0.7 | -8.7 ± 0.6 |
| CC(O)C(=O)C(C)(N)N | 71.7 ± 0.6 | -4.6 ± 0.6 |
| C=C(O)C(=O)C(C)(N)N.[H][H] | 73.0 ± 0.7 | +25.1 ± 0.6 |

# N=C1N[C@H](F)C[C@@H]1F

| product | barrier (kcal/mol) | reaction energy (kcal/mol) |
|---|---|---|
| F.N=C1NC=CC1F | 50.4 ± 0.6 | +18.1 ± 0.6 |
| F.N=C1N=CCC1F | 51.0 ± 0.6 | +20.8 ± 0.6 |
| NC1=N[C@H](F)C[C@@H]1F | 52.6 ± 0.6 | -1.9 ± 0.6 |
| F.N=C1C=CC(F)N1 | 63.8 ± 0.6 | +11.2 ± 0.6 |
| N=C1NC[C@H](F)[C@@H]1F | 91.1 ± 0.6 | +9.2 ± 0.6 |
| N=C(N)C(F)/C=C/F | 96.3 ± 0.6 | +19.0 ± 0.6 |
| N=C1C[C@@H](F)[C@@H](F)N1 | 98.5 ± 0.6 | +2.8 ± 0.6 |

# NC12CN(NN1)O2

| product | barrier (kcal/mol) | reaction energy (kcal/mol) |
|---|---|---|
| N=C(N)C[N+](=N)[O-] | 26.1 ± 0.5 | -40.5 ± 0.5 |
| NC1=NNN(O)C1 | 31.6 ± 0.5 | -22.5 ± 0.5 |
| NN/N=C\C(N)=O | 79.8 ± 0.5 | -55.5 ± 0.5 |

# CSOC(C)=O.FC1=CCC1Cl

| product | barrier (kcal/mol) | reaction energy (kcal/mol) |
|---|---|---|
| CSO[C@](C)(O)[C@H]1CC(Cl)=C1F | 43.4 ± 0.8 | -3.0 ± 0.8 |
| CSO[C@H](C)O[C@]1(F)C=C[C@@H]1Cl | 55.4 ± 0.8 | +4.2 ± 0.8 |
| CC(=O)OSC[C@]1(F)CC[C@H]1Cl | 87.2 ± 0.8 | -29.7 ± 0.8 |
| CSOC(=O)C[C@H]1C[C@@H](Cl)[C@@H]1F | 88.2 ± 0.8 | -29.8 ± 0.8 |

# NC(=C=S)C(=C=S)CO

| product | barrier (kcal/mol) | reaction energy (kcal/mol) |
|---|---|---|
| NC1=C(S)OCC1=C=S | 30.0 ± 0.7 | -16.5 ± 0.7 |
| NC(=C\[S-])/C(C#[S+])=C/O | 31.9 ± 2.1 | +2.9 ± 2.1 |
| C=O.NC(=C=C=S)C=S | 33.8 ± 2.1 | +9.3 ± 0.7 |
| NC(=C\[S-])/C(C#[S+])=C\O | 34.9 ± 2.1 | +5.7 ± 2.1 |
| NC1=C(C=S)COC1=S | 60.5 ± 0.7 | -51.5 ± 0.7 |

# C[C@@H]1C[C@](CO)(SN=O)C1

| product | barrier (kcal/mol) | reaction energy (kcal/mol) |
|---|---|---|
| CC(CN=O)CC(=S)CO | 47.1 ± 0.8 | +1.9 ± 0.7 |
| CC1CC(=CO)C1.ON=S | 52.4 ± 2.1 | +29.0 ± 0.7 |
| CC1C=C(CO)C1.ON=S | 58.3 ± 0.7 | +34.2 ± 0.7 |
| C=O.C[C@@H]1C[C@H](SN=O)C1 | 94.3 ± 0.7 | +20.9 ± 0.7 |